Isomers by computed energy, kcal/mol (gas phase, no zero-point energy; best shapes found; ±0.5 kcal/mol)

isomer,energy
NC1CCCCC1,0.0
NCC1CCCC1,7.9
CCCCCC=N,16.2
[NH3+]C1[CH-]CCCC1,75.0